Addition, calculated barrier and reaction energy (gas phase, no zero-point energy; relative to separate molecules; closed-shell steps only; machine-learned potential)

(barrier, reaction energy; kcal/mol)
C#[N+][O-].O=C(O)CCCl | O=C(CCCl)O/C=N\O | 10.4 ± 0.6 | -23.1 ± 0.6
C=P.O=C(O)CF | CPOC(=O)CF | 13.2 ± 0.5 | -33.5 ± 0.5
Br.CC(C)(C)CC(=O)O | CC(C)(C)CC(O)(O)Br | 19.7 ± 0.6 | +6.6 ± 0.7
C=CO.N#CCCC(=O)O | N#CCCC(O)(O)CC=O | 27.3 ± 0.7 | -9.6 ± 0.7
C=P.CSCC(=O)O | CSCC(=O)OCP | 27.9 ± 0.6 | -13.7 ± 0.6
O=C(O)CF.O=[O+][O-] | O=C(O)C(F)OOO | 27.9 ± 2.1 | -46.8 ± 0.6
C=CCC(=O)O.[N-]=[N+]=N | C=CCC(O)(O)N=[N+]=[N-] | 28.5 ± 0.6 | +0.8 ± 0.6
C1=CCC=C1.CC(=O)NCC(=O)O | CC(=O)NCC(=O)OC1C=CCC1 | 30.8 ± 0.9 | -12.6 ± 0.9
C=P.CC#CCC(=O)O | C=P/C(C)=C/CC(=O)O | 31.2 ± 0.6 | -41.3 ± 0.6
C=CC(=C)C.NCC(=O)O | C=CC(C)(C)OC(=O)CN | 34.7 ± 0.7 | -11.4 ± 0.7
C=C(C)CC(=O)O.C=COC | COCCC/C(C)=C\C(=O)O | 38.0 ± 0.5 | -23.5 ± 0.4
C1=CCC=C1.O=CCC(=O)O | O=CCC(O)(O)C1C=CC=C1 | 38.4 ± 0.4 | -2.6 ± 0.5
CSCC(=O)O.N | CSCC(N)(O)O | 39.5 ± 0.5 | +1.2 ± 0.5
C=CO.O=C(O)CCC(=O)O | CC(O)O/C(O)=C\CC(=O)O | 41.0 ± 0.4 | +2.4 ± 0.4
O=C(O)C[SiH3].[SiH4] | OC(C[SiH3])O[SiH3] | 41.0 ± 0.4 | -23.1 ± 0.4
Br.O=C(O)Cc1ccccc1 | O=C(O)CC1=CC=CC(Br)C1 | 41.4 ± 0.8 | +10.4 ± 0.8
O.O=C(O)COC(F)(F)F | OC(O)(O)COC(F)(F)F | 41.7 ± 0.7 | -1.2 ± 0.7
C=CO.O=C(O)Cc1ccncc1 | O=CCC1CC(CC(=O)O)=CC=N1 | 42.1 ± 0.9 | -2.4 ± 0.9
COCC(=O)O.c1c[nH]cn1 | COCC(O)(O)C1C=NC=N1 | 44.5 ± 0.8 | +13.4 ± 0.8
C=P.O=C(O)CC1CO1 | C=PO[C@H](O)C[C@@H]1CO1 | 46.6 ± 0.6 | -10.9 ± 0.6
CC(=O)OCC(=O)O.O=CO | C=C(OCC(=O)O)OC(O)O | 47.0 ± 0.5 | +29.6 ± 0.5
CC(=O)NCC(=O)O.N | CC(N)(O)NCC(=O)O | 47.3 ± 0.6 | +7.7 ± 0.6
C=CC(=C)OC.O=C(O)CBr | C=CC(COC(=O)CBr)OC | 48.3 ± 0.8 | -5.7 ± 0.8
O=C(O)Cc1ccco1.S | O=C(O)CC1(S)CC=CO1 | 48.4 ± 0.7 | -3.4 ± 0.7
C=CC(=C)C.O=C(O)CC1CCC1 | C=CC(C)CO/C(O)=C\C1CCC1 | 56.0 ± 0.5 | +18.8 ± 0.5